Calculated reaction energies (gas phase, electronic energies; products apart; closed-shell steps only)

COC/C=C/C(O)OC(C)=O
- COCC(/C=C\O)OC(C)=O: reaction energy -0.15 ± 0.02 eV  ([3,3] sigmatropic shift)
- CC(=O)O.COC/C=C/C=O: reaction energy +0.29 ± 0.02 eV  (loss of acetic acid)
- C=CCC(O)OC(C)=O.C=O: reaction energy +0.24 ± 0.02 eV  (loss of formaldehyde)
- C=C1O[C@@H](CCOC)[C@@H](O)O1: reaction energy +0.58 ± 0.02 eV
O=C(O)C/C=C\C(O)S
- O.O=C(O)C/C=C\C=S: reaction energy +0.36 ± 0.03 eV  (loss of water)
- O=C/C=C\CC(=O)O.S: reaction energy +0.43 ± 0.03 eV  (loss of hydrogen sulfide)
- O=C(O)/C=C/C=C\O.S: reaction energy +0.47 ± 0.03 eV  (loss of hydrogen sulfide)
- O=C(O)CC[C@@H]1S[C@@H]1O: reaction energy -0.21 ± 0.03 eV
- O=C(O)CC[C@@H]1S[C@H]1O: reaction energy -0.24 ± 0.03 eV
- O=C(O)CC[C@@H]1O[C@H]1S: reaction energy +0.39 ± 0.03 eV
N#CC/C=C/C(O)C#N
- N#CC/C=C/C=O.[C-]#[NH+]: reaction energy +1.25 ± 0.03 eV
- N#CCC[C@@H]1O[C@@H]1C#N: reaction energy +0.40 ± 0.03 eV
- N#C[C@@H](O)/C=C/[C@@H]1C=N1: reaction energy +1.80 ± 0.03 eV
- N#CC=C=CCC#N.O: reaction energy +0.99 ± 0.03 eV  (loss of water)
- N#C/C=C/C=C/C#N.O: reaction energy +0.16 ± 0.03 eV  (loss of water)
- C#CCC#N.N=C=CO: reaction energy +3.06 ± 0.03 eV
OC(/C=C/[SiH3])c1ccc(Cl)cc1
- C=C[SiH3].O=Cc1ccc(Cl)cc1: reaction energy +0.56 ± 0.04 eV
- O/C(=C\C[SiH3])c1ccc(Cl)cc1: reaction energy -0.30 ± 0.04 eV  ([1,3] hydrogen shift)
OC(Br)/C=C/c1ccc(C(F)(F)F)cc1
- Br.O=C/C=C/c1ccc(C(F)(F)F)cc1: reaction energy +0.39 ± 0.05 eV  (loss of hydrogen bromide)
CC(=O)NC(O)/C=C\C=O
- CC(=N)O.O=C/C=C\C=O: reaction energy +1.07 ± 0.03 eV
- C[C@@]12N[C@@H](O)[C@@H](C=CO1)O2: reaction energy +0.27 ± 0.03 eV
- CC(=O)N/C(O)=C/C=C\O: reaction energy -0.12 ± 0.03 eV  ([1,5] hydrogen shift)
- CC(=O)N[C@@H]1C=C[C@@H](O)O1: reaction energy -0.18 ± 0.03 eV
- CC(=N)OC(C=O)/C=C/O: reaction energy +0.87 ± 0.03 eV  ([3,3] sigmatropic shift)
OC(/C=C/CCl)C1CCC1
- C=C.C=CC(O)/C=C/CCl: reaction energy +1.06 ± 0.03 eV  (retro-[2+2] cycloaddition)
- C=CCCl.O=CC1CCC1: reaction energy +0.70 ± 0.03 eV
- C1CCC1.O=C/C=C/CCl: reaction energy +0.63 ± 0.03 eV
CC/C=C/[C@@H](O)[C@@H]1CO1
- CC/C=C/C(O)CC=O: reaction energy -0.98 ± 0.02 eV
- CC/C=C/C(O)=C/CO: reaction energy -0.84 ± 0.02 eV
- C=CCC.O=CC1CO1: reaction energy +0.79 ± 0.02 eV
- CCC=C=CC1CO1.O: reaction energy +1.07 ± 0.02 eV  (loss of water)
- CC/C=C/C=C1/CO1.O: reaction energy +0.75 ± 0.02 eV  (loss of water)
- C1CO1.CC/C=C/C=O: reaction energy +0.64 ± 0.02 eV